N#CCN with 6 partners: lowest calculated barriers found (electronic energies, gas phase; relative to separate molecules; closed-shell steps only)

formic acid: N=C(CN)OC=O, barrier 88 ± 2 kJ/mol, ΔE -14 ± 2 kJ/mol
pyrrole: NCC1=N[C@H]2C=C[C@@H]1N2, barrier 158 ± 3 kJ/mol, ΔE 93 ± 3 kJ/mol
imidazole: N=C(CN)C1C=NC=N1, barrier 181 ± 3 kJ/mol, ΔE 33 ± 3 kJ/mol
ethanol: CCOC(=N)CN, barrier 212 ± 2 kJ/mol, ΔE -62 ± 2 kJ/mol
phosphine: N=C(P)CN, barrier 220 ± 1 kJ/mol, ΔE -27 ± 2 kJ/mol
trimethylphosphine: C/N=C(/CN)P(C)C, barrier 314 ± 9 kJ/mol, ΔE 12 ± 2 kJ/mol